Computed activation energies (electronic energies, gas phase; closed-shell steps only)

S=C=NC#CCC1CO1
* C=C=C(CC=O)N=C=S, activation energy 229 ± 3 kJ/mol
* OC/C=C\C#CN=C=S, activation energy 247 ± 3 kJ/mol
* CC(=O)CC#CN=C=S, activation energy 259 ± 9 kJ/mol
* O=CCCC#CN=C=S, activation energy 265 ± 9 kJ/mol
* S=CN=C=C=CC1CO1, activation energy 353 ± 3 kJ/mol  ([1,5] hydrogen shift)

---

CC(C)(CF)NCCO
* C=CNC(C)(C)CF.O, activation energy 326 ± 3 kJ/mol  (loss of water)
* C.C/C(CF)=N\CCO, activation energy 368 ± 9 kJ/mol  (loss of methane)
* CC(C)=NCCO.CF, activation energy 412 ± 3 kJ/mol  (loss of fluoromethane)
* C=O.CNC(C)(C)CF, activation energy 419 ± 3 kJ/mol  (loss of formaldehyde)
* C=N.C=O.CC(C)CF, activation energy 437 ± 9 kJ/mol

---

CN(C)C1CCCC1=O
* C=NC.OC1=CCCC1, activation energy 263 ± 3 kJ/mol
* C=CCC(C=O)N(C)C, activation energy 365 ± 3 kJ/mol
* CN(C)CCCC=C=O, activation energy 373 ± 3 kJ/mol
* C=C(C(=O)CC)N(C)C, activation energy 378 ± 9 kJ/mol
* C=CC(C(=C)O)N(C)C, activation energy 384 ± 9 kJ/mol
* C=CC(C(C)=O)N(C)C, activation energy 389 ± 9 kJ/mol

---

C=CC(=O)[SiH2]/C(C)=N\O
* C=CC(=O)[SiH2]O.CC#N, activation energy 115 ± 3 kJ/mol
* C=CC1(O)[SiH2]ON=C1C, activation energy 133 ± 3 kJ/mol
* C/C=C1/O[SiH]1/C(C)=N\O, activation energy 222 ± 3 kJ/mol
* C=C1[SiH2]C(=O)C(C)N1O, activation energy 238 ± 3 kJ/mol
* C=CC(=O)[SiH2]C(C)N=O, activation energy 294 ± 3 kJ/mol  ([1,3] hydrogen shift)

---

C[C@H]1[C@H](F)CO[C@@H]1S
* C[C@H](C=S)[C@H](F)CO, activation energy 162 ± 2 kJ/mol
* CCC(F)COC=S, activation energy 328 ± 2 kJ/mol

---

CO/N=C(/O)P
* CONC(=O)P, activation energy 166 ± 2 kJ/mol  ([1,3] hydrogen shift)
* COP.N#CO, activation energy 225 ± 2 kJ/mol
* CON=C=O.P, activation energy 233 ± 2 kJ/mol
* CON1PC1O, activation energy 233 ± 9 kJ/mol
* CON=C=P.O, activation energy 274 ± 2 kJ/mol  (loss of water)